[1,3] hydrogen shift, calculated barrier and reaction energy (electronic energies, gas phase; closed-shell steps only; from a machine-learned potential)

(barrier, reaction energy; kcal/mol)
CCC(F)(C=O)C(=S)C=S → CCC(F)(C=O)C(S)=C=S: 57.9 ± 2.1, +0.9 ± 0.7
CSB1OOC(=O)C(S)O1 → CSB1OOC(O)=C(S)O1: 71.7 ± 0.7, +19.1 ± 0.7
CNC1CC(C)=NCS1 → C=C1CC(NC)SCN1: 71.0 ± 0.6, +8.6 ± 0.6
CC(=O)C(=O)N=O → C=C(O)C(=O)N=O: 71.3 ± 2.1, +2.2 ± 2.1
CNC(=C=C(C)C(C)=N)SC → C[N-]C(=C=C(C)C(C)=N)[SH+]C: 62.8 ± 0.8, +57.0 ± 0.8
C=C(OCCC)C(Cl)C=O → C=C(OCCC)/C(Cl)=C\O: 70.3 ± 0.7, +1.4 ± 0.7